Easiest reactions found, calculated (electronic energies, gas phase; relative to separate molecules; products apart, ions in contact; closed-shell steps only)

{"reactant": "Cc1ccc[nH]1.FC1=CCN1", "reactions_kj_mol": [{"product": "CC1=C[C@H]([C@H]2CN=C2F)CN1", "barrier": 151, "reaction_energy": -65, "error": 3, "type": "addition"}, {"product": "CC1=C[C@H]([C@@H]2CN=C2F)CN1", "barrier": 153, "reaction_energy": -65, "error": 3, "type": "addition"}, {"product": "C[C@]1([C@@H]2CN=C2F)CC=CN1", "barrier": 161, "reaction_energy": -60, "error": 3, "type": "addition"}, {"product": "CC1=C[C@H]([C@]2(F)C=CN2)CN1", "barrier": 198, "reaction_energy": -17, "error": 3, "type": "addition"}, {"product": "CC1=C[C@H]([C@@H]2CN[C@H]2F)C=N1", "barrier": 252, "reaction_energy": -70, "error": 3, "type": "addition"}]}

---

{"reactant": "C=CSN(C=C)C(=C)O", "reactions_kj_mol": [{"product": "C=C/N=C(/O)CCC=S", "barrier": 84, "reaction_energy": -106, "error": 3, "type": "[3,3] sigmatropic shift"}, {"product": "C=C/N=C(\\O)CCC=S", "barrier": 92, "reaction_energy": -107, "error": 3, "type": "[3,3] sigmatropic shift"}, {"product": "C=C(O)/N=C/CCC=S", "barrier": 123, "reaction_energy": -73, "error": 3, "type": "[3,3] sigmatropic shift"}, {"product": "C=C=O.C=CS/N=C/C", "barrier": 129, "reaction_energy": 25, "error": 3, "type": "loss of ketene"}, {"product": "C=C(O)/N=C\\CCC=S", "barrier": 132, "reaction_energy": -60, "error": 3, "type": "[3,3] sigmatropic shift"}, {"product": "C=CN1SC(C)CC1=O", "barrier": 186, "reaction_energy": -186, "error": 3}, {"product": "C=C=O.C=CS/N=C\\C", "barrier": 197, "reaction_energy": 23, "error": 3, "type": "loss of ketene"}, {"product": "C=CSN(C=C)C(C)=O", "barrier": 199, "reaction_energy": -107, "error": 3, "type": "[1,3] hydrogen shift"}, {"product": "C=C(O)/N=C\\C.C=C=S", "barrier": 208, "reaction_energy": 32, "error": 3}]}

---

{"reactant": "CO/N=C(\\C)N=N", "reactions_kj_mol": [{"product": "C[C]NOC.N#N", "barrier": 143, "reaction_energy": -37, "error": 2, "type": "loss of nitrogen"}, {"product": "CC#N.C[O-].N#[NH+]", "barrier": 197, "reaction_energy": 120, "error": 9}]}

---

{"reactant": "C#CC(CN)CCN(C)N", "reactions_kj_mol": [{"product": "C=C=CCCN(C)N.C=N", "barrier": 211, "reaction_energy": 94, "error": 3}, {"product": "C#CC(=C)CCN(C)N.N", "barrier": 269, "reaction_energy": 53, "error": 3, "type": "loss of ammonia"}, {"product": "C=C1NCC1CCN(C)N", "barrier": 314, "reaction_energy": -35, "error": 3}, {"product": "C#CCCCN(C)N.C=N", "barrier": 435, "reaction_energy": 96, "error": 3}]}

---

{"reactant": "NP[Si@H]1NP[C@H](O)S1", "reactions_kj_mol": [{"product": "NP[SiH](O)NPC=S", "barrier": 136, "reaction_energy": -12, "error": 2}, {"product": "NP[SiH](S)NPC=O", "barrier": 164, "reaction_energy": 35, "error": 2}, {"product": "NP[SiH](S)N/P=C/O", "barrier": 213, "reaction_energy": 64, "error": 2}, {"product": "NP[SiH]1NP=CS1.O", "barrier": 242, "reaction_energy": 12, "error": 2, "type": "loss of water"}, {"product": "NP[SiH]1NP(O)CS1", "barrier": 258, "reaction_energy": -135, "error": 2}]}

---

{"reactant": "C1O[C@H]2OC[C@H]2O1", "reactions_kj_mol": [{"product": "C1=COCO1.C=O", "barrier": 251, "reaction_energy": 93, "error": 1, "type": "retro-[2+2] cycloaddition"}, {"product": "C=COCOC=O", "barrier": 260, "reaction_energy": -53, "error": 1}, {"product": "OCC1=COCO1", "barrier": 439, "reaction_energy": 0, "error": 1}]}

---

{"reactant": "O=C=C1CC(O)O1", "reactions_kj_mol": [{"product": "O=CCC(=O)C=O", "barrier": 163, "reaction_energy": -142, "error": 1}, {"product": "O=C=C(O)CC=O", "barrier": 169, "reaction_energy": -73, "error": 1}]}

---

{"reactant": "C#CC(=O)NS.C=C1C[C@H]2O[C@@H]12", "reactions_kj_mol": [{"product": "O=C(/C=C/CC1=C[C@H]2O[C@@H]12)NS", "barrier": 136, "reaction_energy": -131, "error": 9, "type": "addition"}, {"product": "C#CC(=O)NSC[C@@H]1C[C@H]2O[C@@H]12", "barrier": 229, "reaction_energy": -120, "error": 4, "type": "addition"}, {"product": "C=C1C[C@H]2O[C@@]12C=C=C(O)NS", "barrier": 231, "reaction_energy": -30, "error": 4, "type": "addition"}, {"product": "C=C1[C@@H]2O[C@@H]2[C@@H]1C=C=C(O)NS", "barrier": 254, "reaction_energy": -27, "error": 4, "type": "addition"}]}